Lowest calculated barriers found (gas phase, no zero-point energy; products apart; closed-shell steps only)

CC(O)C(C)(C)C(C)(C)N

| product | barrier (kcal/mol) | reaction energy (kcal/mol) |
|---|---|---|
| C.CC(C)(N)C(C)(C)C=O | 88.3 ± 0.7 | 7.7 ± 0.7 |
| C.C=C(C(C)O)C(C)(C)N | 92.2 ± 2.1 | 19.8 ± 0.7 |
| CC(C)=N.CC(C)C(C)O | 99.5 ± 0.7 | 11.7 ± 0.7 |